Lowest calculated barriers found (gas phase, no zero-point energy; products apart; closed-shell steps only)

From OCC(O)OC(F)(F)F
- O=CCO.OC(F)(F)F: activation energy 49.8 ± 0.6 kcal/mol; ΔE = 10.6 ± 0.6 kcal/mol
- C=C(O)OC(F)(F)F.O: activation energy 80.0 ± 0.6 kcal/mol; ΔE = 15.3 ± 0.6 kcal/mol
- O.O/C=C/OC(F)(F)F: activation energy 82.4 ± 0.6 kcal/mol; ΔE = 21.4 ± 0.6 kcal/mol
- O=C(CO)OC(F)(F)F.[H][H]: activation energy 87.8 ± 0.7 kcal/mol; ΔE = 20.5 ± 0.6 kcal/mol

---

From CSC(O)CCC(=O)O
- CSC1CCC(O)(O)O1: activation energy 42.9 ± 0.6 kcal/mol; ΔE = 7.9 ± 0.6 kcal/mol
- CSC1CCC(=O)O1.O: activation energy 50.3 ± 0.6 kcal/mol; ΔE = 8.8 ± 0.6 kcal/mol
- CS.O=CCCC(=O)O: activation energy 51.2 ± 0.6 kcal/mol; ΔE = 15.5 ± 0.6 kcal/mol
- CS.O=C(O)C/C=C/O: activation energy 70.9 ± 0.6 kcal/mol; ΔE = 25.4 ± 0.6 kcal/mol
- CS/C=C/CC(=O)O.O: activation energy 71.0 ± 0.6 kcal/mol; ΔE = 17.0 ± 0.6 kcal/mol
- C=C(O)O.C=C(O)SC: activation energy 74.8 ± 0.6 kcal/mol; ΔE = 50.2 ± 0.6 kcal/mol
- CCC(O)SC.O=C=O: activation energy 77.3 ± 0.6 kcal/mol; ΔE = -3.1 ± 0.6 kcal/mol
- CSC(O)CC=C=O.O: activation energy 81.1 ± 0.6 kcal/mol; ΔE = 38.9 ± 0.6 kcal/mol
- CCC(=O)O.CSC=O: activation energy 93.4 ± 0.6 kcal/mol; ΔE = 8.3 ± 0.6 kcal/mol

---

From CC(C)(C)C(O)CN
- CC(C)(C)/C=C/N.O: activation energy 72.3 ± 0.6 kcal/mol; ΔE = 11.5 ± 0.6 kcal/mol
- C=C(O)C(C)(C)C.N: activation energy 76.6 ± 0.6 kcal/mol; ΔE = 11.6 ± 0.6 kcal/mol
- CC(C)C.NCC=O: activation energy 89.6 ± 0.6 kcal/mol; ΔE = 16.7 ± 0.6 kcal/mol
- CC(C)(C)C=O.CN: activation energy 97.4 ± 0.6 kcal/mol; ΔE = 16.7 ± 0.6 kcal/mol
- C=N.CC(C)(C)CO: activation energy 111.0 ± 0.6 kcal/mol; ΔE = 26.1 ± 0.6 kcal/mol

---

From CC(=O)NCCO
- CC1(O)NCCO1: activation energy 44.3 ± 0.5 kcal/mol; ΔE = 11.2 ± 0.5 kcal/mol
- CC(=O)OCCN: activation energy 55.6 ± 0.5 kcal/mol; ΔE = 3.2 ± 0.5 kcal/mol
- C=CNC(C)=O.O: activation energy 66.7 ± 0.5 kcal/mol; ΔE = 10.9 ± 0.5 kcal/mol
- C=C(O)NCCO: activation energy 68.3 ± 0.5 kcal/mol; ΔE = 27.4 ± 0.5 kcal/mol
- C=CO.CC(=N)O: activation energy 69.0 ± 0.5 kcal/mol; ΔE = 28.4 ± 0.5 kcal/mol
- CC(=N)OCCO: activation energy 74.8 ± 0.5 kcal/mol; ΔE = 15.7 ± 0.5 kcal/mol
- C.O=C=NCCO: activation energy 88.8 ± 0.5 kcal/mol; ΔE = 17.4 ± 0.5 kcal/mol
- C.O=C1NCCO1: activation energy 91.2 ± 0.5 kcal/mol; ΔE = 2.8 ± 0.5 kcal/mol
- CC(=N)OC(C)O: activation energy 95.2 ± 0.5 kcal/mol; ΔE = 4.2 ± 0.5 kcal/mol
- C=O.CNC(C)=O: activation energy 96.0 ± 0.5 kcal/mol; ΔE = 22.2 ± 0.5 kcal/mol

---

From CC(O)Br
- Br.CC=O: activation energy 29.6 ± 0.3 kcal/mol; ΔE = 12.8 ± 0.3 kcal/mol
- Br.C=CO: activation energy 42.3 ± 0.3 kcal/mol; ΔE = 22.1 ± 0.3 kcal/mol
- OCCBr: activation energy 69.4 ± 0.3 kcal/mol; ΔE = 4.3 ± 0.3 kcal/mol
- C=CBr.O: activation energy 77.9 ± 0.3 kcal/mol; ΔE = 19.7 ± 0.3 kcal/mol
- CC(=O)Br.[H][H]: activation energy 90.1 ± 0.3 kcal/mol; ΔE = 18.2 ± 0.3 kcal/mol

---

From C#CCCC(O)O
- C#CCCC=O.O: activation energy 47.0 ± 0.3 kcal/mol; ΔE = 10.8 ± 0.3 kcal/mol
- C=C1CCC(O)O1: activation energy 62.2 ± 0.3 kcal/mol; ΔE = -26.5 ± 0.3 kcal/mol
- C=C(O)O.C=C=C: activation energy 64.1 ± 0.3 kcal/mol; ΔE = 22.1 ± 0.3 kcal/mol
- C#CC/C=C\O.O: activation energy 72.1 ± 0.3 kcal/mol; ΔE = 18.6 ± 0.3 kcal/mol
- OC1CCC=CO1: activation energy 79.0 ± 0.3 kcal/mol; ΔE = -25.1 ± 0.3 kcal/mol
- C#CCC.O=CO: activation energy 84.3 ± 0.3 kcal/mol; ΔE = 1.4 ± 0.3 kcal/mol

---

From OC([SiH3])CBr
- C=CO.[SiH3]Br: activation energy 44.2 ± 0.4 kcal/mol; ΔE = -9.6 ± 0.4 kcal/mol
- OCC([SiH3])Br: activation energy 53.4 ± 0.5 kcal/mol; ΔE = -3.8 ± 0.4 kcal/mol
- Br.C=C(O)[SiH3]: activation energy 58.7 ± 0.4 kcal/mol; ΔE = 13.9 ± 0.4 kcal/mol
- O[SiH2]CCBr: activation energy 59.4 ± 0.3 kcal/mol; ΔE = -45.5 ± 0.3 kcal/mol
- Br.[SiH3]C1CO1: activation energy 61.6 ± 0.4 kcal/mol; ΔE = 31.9 ± 0.4 kcal/mol
- BrCC1O[SiH2]1.[H][H]: activation energy 64.1 ± 0.4 kcal/mol; ΔE = 21.8 ± 0.4 kcal/mol
- O.[SiH3]/C=C/Br: activation energy 68.5 ± 0.3 kcal/mol; ΔE = 8.6 ± 0.4 kcal/mol

---

From CS(=O)(=O)CCO
- CS1(=O)(O)CCO1: activation energy 53.7 ± 0.5 kcal/mol; ΔE = 46.9 ± 0.5 kcal/mol
- C=O.C=S(C)(=O)O: activation energy 58.4 ± 0.5 kcal/mol; ΔE = 66.5 ± 0.5 kcal/mol
- C=CS(C)(=O)=O.O: activation energy 60.0 ± 0.5 kcal/mol; ΔE = 16.6 ± 0.5 kcal/mol
- C=S(=O)(O)CCO: activation energy 63.2 ± 0.5 kcal/mol; ΔE = 46.0 ± 0.5 kcal/mol
- CS(=O)(O)=CCO: activation energy 63.9 ± 0.5 kcal/mol; ΔE = 44.8 ± 0.5 kcal/mol
- CC=O.CS(=O)O: activation energy 74.0 ± 0.5 kcal/mol; ΔE = 18.2 ± 0.5 kcal/mol
- C1CO1.CS(=O)O: activation energy 82.8 ± 0.5 kcal/mol; ΔE = 44.6 ± 0.5 kcal/mol

---

From CCC(O)C(F)F
- CCC(F)C=O.F: activation energy 72.9 ± 0.5 kcal/mol; ΔE = 12.2 ± 0.5 kcal/mol
- CC/C(O)=C\F.F: activation energy 73.8 ± 0.5 kcal/mol; ΔE = 22.0 ± 0.5 kcal/mol
- CC/C(O)=C/F.F: activation energy 75.0 ± 0.5 kcal/mol; ΔE = 17.9 ± 0.5 kcal/mol
- C/C=C\C(F)F.O: activation energy 76.4 ± 0.5 kcal/mol; ΔE = 15.8 ± 0.5 kcal/mol
- CCC=C(F)F.O: activation energy 85.3 ± 0.5 kcal/mol; ΔE = 19.3 ± 0.5 kcal/mol
- CC.O=CC(F)F: activation energy 97.8 ± 0.5 kcal/mol; ΔE = 22.5 ± 0.5 kcal/mol

---

From CC(O)N(C)C
- CC=O.CNC: activation energy 37.7 ± 0.4 kcal/mol; ΔE = 14.7 ± 0.4 kcal/mol
- C=CN(C)C.O: activation energy 51.2 ± 0.5 kcal/mol; ΔE = 13.8 ± 0.4 kcal/mol
- C=CO.CNC: activation energy 67.1 ± 0.4 kcal/mol; ΔE = 24.0 ± 0.4 kcal/mol
- CC(=O)N(C)C.[H][H]: activation energy 73.5 ± 0.4 kcal/mol; ΔE = 7.4 ± 0.4 kcal/mol
- C.CN(C)C=O: activation energy 74.1 ± 0.5 kcal/mol; ΔE = -5.5 ± 0.4 kcal/mol

---

From C[Si](C)(C)C(O)CCCO
- C[Si](C)(C)/C=C\CCO.O: activation energy 68.9 ± 0.7 kcal/mol; ΔE = 10.6 ± 0.7 kcal/mol
- C[Si](C)(C)/C=C/CCO.O: activation energy 69.2 ± 0.7 kcal/mol; ΔE = 7.5 ± 0.7 kcal/mol
- C=CCC(O)[Si](C)(C)C.O: activation energy 74.6 ± 0.7 kcal/mol; ΔE = 11.8 ± 0.7 kcal/mol
- C=O.CCC(O)[Si](C)(C)C: activation energy 89.2 ± 0.7 kcal/mol; ΔE = 20.3 ± 0.7 kcal/mol
- C=CC(O)[Si](C)(C)C.CO: activation energy 89.7 ± 0.7 kcal/mol; ΔE = 26.2 ± 0.7 kcal/mol
- CCCO.C[Si](C)(C)C=O: activation energy 92.1 ± 0.7 kcal/mol; ΔE = 19.6 ± 0.7 kcal/mol
- C.C[Si](C)=C(O)CCCO: activation energy 97.4 ± 0.7 kcal/mol; ΔE = 51.3 ± 0.7 kcal/mol

---

From CC(C)(C)CC(O)Br
- Br.CC(C)(C)CC=O: activation energy 27.2 ± 0.6 kcal/mol; ΔE = 12.0 ± 0.6 kcal/mol
- Br.CC(C)(C)/C=C/O: activation energy 38.4 ± 0.6 kcal/mol; ΔE = 20.1 ± 0.6 kcal/mol
- CC(C)(C)/C=C/Br.O: activation energy 77.0 ± 0.6 kcal/mol; ΔE = 15.6 ± 0.6 kcal/mol
- CC(C)(C)/C=C\Br.O: activation energy 80.6 ± 0.6 kcal/mol; ΔE = 18.1 ± 0.6 kcal/mol
- CC(C)(C)CC(=O)Br.[H][H]: activation energy 90.4 ± 0.6 kcal/mol; ΔE = 16.3 ± 0.6 kcal/mol